Ring closure (ring of 6), calculated (gas phase, electronic energies; closed-shell steps only; from a machine-learned potential)

(barrier, reaction energy; eV)
C=C/N=C(/C)C(=C=O)CBC → CBCC1=C(C)N=CCC1=O: 0.38 ± 0.03, -1.24 ± 0.03
C=N/C(O)=N\C(=C)C(=C)C → C=C(C)C1=NC(O)=NCC1: 0.90 ± 0.03, -1.17 ± 0.03
CPC(N)C(=C=C=C=O)C=O → CPC(N)c1c#cc(=O)oc1: 1.09 ± 0.03, 0.77 ± 0.03
C=CC(C=C)=CC#CN(C)O → C=CC1=CCC(N(C)O)=C=C1: 1.38 ± 0.03, -0.09 ± 0.03
O=C(F)C#C/N=C/F → FC1=C=C=NC(F)O1: 2.41 ± 0.02, 1.89 ± 0.02
C=NC1=CN=C(O)CC1 → OC12CCC(=NC1)C=N2: 3.19 ± 0.03, 2.13 ± 0.03
C=C(N)C#CC(=C)N(C)O → CN(O)C1=C=C=C(N)CC1: 3.31 ± 0.09, 1.30 ± 0.03